Loss of formaldehyde: 10 computed examples (gas phase, no zero-point energy; products apart, ions in contact; closed-shell steps only; from a machine-learned potential)

(barrier, reaction energy; eV)
OCOB(O)O | C=O.OB(O)O | 1.76 ± 0.02 | 1.15 ± 0.02
CPCCOCO | C=O.CPCCO | 2.10 ± 0.02 | 0.75 ± 0.02
C=C=C=CC(Cl)OC | C=C=C/C=C/Cl.C=O | 2.31 ± 0.02 | 0.13 ± 0.02
C/C=C(\C)[Si](C)(CCl)OC | C/C=C(\C)[SiH](C)CCl.C=O | 3.51 ± 0.03 | 2.21 ± 0.03
CC(N)CCCO | C=O.CCC(C)N | 4.00 ± 0.02 | 0.81 ± 0.02
CC(CO)(CS)CNP | C=O.CC(CS)CNP | 4.01 ± 0.03 | 0.92 ± 0.03
C=[N+](COC)CC1CCC1 | C1CC(C[NH+]2CC2)C1.C=O | 4.04 ± 0.09 | 0.27 ± 0.03
O=C1CC=C1CCO | C=O.CC1=CCC1=O | 4.11 ± 0.01 | 0.90 ± 0.01
OCCCOB(O)O | C=O.CCOB(O)O | 4.12 ± 0.03 | 0.81 ± 0.02
COCCC(=N)CO | C=O.COCCC=N | 4.24 ± 0.02 | 1.05 ± 0.02